Easiest reactions found, calculated (gas phase, electronic energies; products apart; closed-shell steps only)

**O=CC/C=C\[SiH3]**

| product | reaction energy (kcal/mol) | barrier (kcal/mol) |
|---|---|---|
| C1[SiH2]O[C@H]2C[C@@H]12 | -29 ± 1 | 49 ± 1 |
| O[C@H]1C[C@H]1C=[SiH2] | 35 ± 1 | 50 ± 1 |
| C1=CC[SiH2]OC1 | -40 ± 1 | 57 ± 1 |
| C=CC([SiH3])C=O | -2 ± 1 | 61 ± 1 |
| C=CC=[SiH2].C=O | 44 ± 1 | 63 ± 1 |
| O/C=C/C=C\[SiH3] | 2 ± 1 | 65 ± 1 |
| [SiH2]=CC1CCO1 | 37 ± 1 | 69 ± 1 |

---

**C=C(C)/C=C/C(C=O)C(C)C**

| product | reaction energy (kcal/mol) | barrier (kcal/mol) |
|---|---|---|
| CC1=C[C@H]([C@@H](C=O)C(C)C)C1 | 11 ± 1 | 46 ± 1 |

---

**O=CC(/C=C/Cl)CCO**

| product | reaction energy (kcal/mol) | barrier (kcal/mol) |
|---|---|---|
| O=C[C@H]1CCO[C@H]1CCl | -12 ± 1 | 57 ± 1 |
| O=C[C@H]1CCO[C@H](Cl)C1 | -21 ± 1 | 68 ± 1 |
| C=O.CC(C=O)/C=C/Cl | 17 ± 1 | 95 ± 1 |

---

**CO/C=C/C(Cl)C=O**

| product | reaction energy (kcal/mol) | barrier (kcal/mol) |
|---|---|---|
| COC(Cl)/C=C/C=O | -3 ± 1 | 40 ± 1 |
| CO/C=C/CC(=O)Cl | -12 ± 1 | 55 ± 1 |
| COC1CC(Cl)=CO1 | -5 ± 1 | 63 ± 1 |
| CO/C=C/C(Cl)=C\O | 5 ± 1 | 74 ± 1 |

---

**CS/C=C/CC=O**

| product | reaction energy (kcal/mol) | barrier (kcal/mol) |
|---|---|---|
| C/[S+]=C/C=C\C[O-] | 55 ± 1 | 55 ± 1 |
| CSC1CC=CO1 | -3 ± 1 | 57 ± 1 |
| CS[C][C@H]1C[C@H]1O | 52 ± 1 | 61 ± 1 |
| CS[C@H]1O[C@H]2C[C@H]21 | 31 ± 1 | 65 ± 1 |
| CS/C=C/C=C/O | 3 ± 1 | 66 ± 1 |
| C#CSC.C=CO | 45 ± 1 | 69 ± 1 |

---

**C=C/C=C/C(C=O)CC(C)=O**

| product | reaction energy (kcal/mol) | barrier (kcal/mol) |
|---|---|---|
| C=C/C=C/C1=COC(C)(O)C1 | -2 ± 1 | 41 ± 1 |
| C=CC[C@H]1OC(=C)C[C@@H]1C=O | 7 ± 1 | 61 ± 1 |
| C/C=C\[C@H]1[C@H](C=O)[C@H]1C(C)=O | 4 ± 1 | 73 ± 1 |
| C=CC/C=C(/C=O)CC(C)=O | 0 ± 1 | 85 ± 1 |

---

**CC(=O)N/C=C/C(C=O)c1ccc(C#N)cc1**

| product | reaction energy (kcal/mol) | barrier (kcal/mol) |
|---|---|---|
| C=C=O.N#Cc1ccc(C(C=O)CC=N)cc1 | 39 ± 1 | 71 ± 1 |
| C.N#Cc1ccc(C(C=O)/C=C/N=C=O)cc1 | 18 ± 1 | 87 ± 1 |

---

**C#CC(C=O)/C=C/NC(C)=O**

| product | reaction energy (kcal/mol) | barrier (kcal/mol) |
|---|---|---|
| C#CC(C=O)/C=C/N=C(\C)O | 11 ± 1 | 49 ± 1 |
| C#C/C(=C/C=[NH+]\C(C)=O)C[O-] | 50 ± 1 | 51 ± 1 |
| C#C/C(=C/[O-])C/C=[NH+]/C(C)=O | 45 ± 2 | 53 ± 1 |
| CC(=O)NC1C=CC(C=O)=C1 | -34 ± 1 | 57 ± 1 |
| CC(=O)N/C=C/C1=C=COC1 | 24 ± 1 | 62 ± 1 |
| C#CC(C=O)C/C=N/C(C)=O | 7 ± 1 | 73 ± 1 |
| C#CC(C#C)C=O.CC(=N)O | 49 ± 1 | 74 ± 1 |
| C.C#CC(C=O)/C=C/N=C=O | 17 ± 1 | 90 ± 1 |

---

**O=CC(S)/C=C/c1ccc(C(F)(F)F)cc1**

| product | reaction energy (kcal/mol) | barrier (kcal/mol) |
|---|---|---|
| FC(F)(F)c1ccc(/C=C/CS)cc1.[C-]#[O+] | -1 ± 1 | 79 ± 1 |

---

**CC(=O)C(C=O)/C=C\C1CCC1**

| product | reaction energy (kcal/mol) | barrier (kcal/mol) |
|---|---|---|
| CC(=O)[C@H]1[C@@H](O)[C@H]1C=C1CCC1 | 11 ± 1 | 42 ± 1 |
| C=O.CC(=O)/C=C\C=C1CCC1 | 23 ± 1 | 61 ± 1 |
| O=C[C@H]1C[C@@H](C2CCC2)CC1=O | -19 ± 1 | 72 ± 2 |
| C=C(/C=C\C(C=O)C(C)=O)CC | -7 ± 1 | 82 ± 2 |

---

**COC(C=O)/C=C/[SiH3]**

| product | reaction energy (kcal/mol) | barrier (kcal/mol) |
|---|---|---|
| C=O.O=C/C=C/C[SiH3] | 4 ± 1 | 48 ± 1 |
| CO[C@H]1[C@H](O)[C@@H]1C=[SiH2] | 36 ± 1 | 58 ± 1 |
| C=O.O/C=C/C=C/[SiH3] | 11 ± 1 | 58 ± 1 |
| CO/C=C/C([SiH3])C=O | -5 ± 1 | 61 ± 1 |
| C#C[SiH3].CO/C=C/O | 40 ± 1 | 61 ± 1 |
| COC(/C=C/[SiH3])=C/O | 3 ± 1 | 70 ± 1 |

---

**C#C/C=C/C(C=O)SC**

| product | reaction energy (kcal/mol) | barrier (kcal/mol) |
|---|---|---|
| C#C/C=C/C=C/O.C=S | 29 ± 1 | 43 ± 1 |
| CS[C@H]1[C@@H]2C=C=CO[C@@H]21 | 36 ± 1 | 65 ± 1 |
| C=C=C/C=C/SC.[C-]#[O+] | -3 ± 1 | 85 ± 1 |